Easiest reactions found, calculated (gas phase, electronic energies; products apart; from a machine-learned potential)

Start: C1=NC2=NC[SiH]1CO2

| product | barrier (kcal/mol) | reaction energy (kcal/mol) |
|---|---|---|
| C=NC1=NC=[SiH]CO1 | 31.1 ± 0.6 | -7.5 ± 0.6 |
| C1=N[C@]2(CO2)N2C[Si@@H]12 | 52.0 ± 0.6 | -12.0 ± 0.6 |
| O=C[SiH]1CN=C=NC1 | 56.1 ± 0.6 | -19.0 ± 0.6 |

Start: C=C1CN(OC)C(=O)C1=O

| product | barrier (kcal/mol) | reaction energy (kcal/mol) |
|---|---|---|
| C=C1CN=C(O)C1=O.C=O | 47.0 ± 0.7 | -17.5 ± 0.7 |
| C=C1C=NC(=O)C1=O.CO | 64.5 ± 0.7 | -12.0 ± 0.7 |
| C=C(/C=N/OC)C(=O)C=O | 81.9 ± 2.2 | 16.4 ± 0.7 |
| C=C1CN(CO)C(=O)C1=O | 86.9 ± 0.9 | -46.1 ± 0.7 |

Start: C[C@H](N)[C@H](O)OC(=O)N=O

| product | barrier (kcal/mol) | reaction energy (kcal/mol) |
|---|---|---|
| CC(N)C=O.O=NC(=O)O | 20.1 ± 0.7 | 16.2 ± 0.7 |
| C/C(N)=C\O.O=NC(=O)O | 45.0 ± 0.7 | 24.0 ± 0.7 |
| C[C@@H]1NC(=O)O[C@H]1O.N=O | 50.2 ± 2.1 | -3.4 ± 0.7 |